Loss of water, calculated barrier and reaction energy (gas phase, electronic energies; products apart; closed-shell steps only; machine-learned potential)

(barrier, reaction energy; kcal/mol)
C=C(O)[C@@H](C)[C@H](F)Cl → C#C[C@@H](C)[C@H](F)Cl.O: 84.6 ± 0.6, +31.4 ± 0.6
C=C(C)CNC(=C)O → C=C=NCC(=C)C.O: 64.2 ± 0.6, +22.7 ± 0.6
B[C@@H]1OC=C(CO)[C@H]1O → Bc1cc(CO)co1.O: 44.8 ± 0.6, -15.6 ± 0.6
C=C[C@@](O)(OC)[C@@H](CN)CBr → C=C=C(OC)C(CN)CBr.O: 80.1 ± 0.8, +33.1 ± 0.8
C/C=C(\CO)C(C)N → C=CC(=C)C(C)N.O: 71.2 ± 0.6, +11.1 ± 0.6
N[C@@H](O)[C@]1(C[SiH3])NO1 → N=CC1(C[SiH3])NO1.O: 59.6 ± 0.6, +16.0 ± 0.6
CC(C)(O)CS → CC1(C)CS1.O: 56.1 ± 0.4, +12.1 ± 0.4
C=CCC(O)(O)CSC → C=CCC(=O)CSC.O: 45.0 ± 0.6, +10.6 ± 0.6
N=CC(O)CO → N=C/C=C/O.O: 76.4 ± 0.4, +8.5 ± 0.4
OC1CCC2=C1CCO2 → C1=CC2=C(C1)OCC2.O: 60.9 ± 0.4, +13.4 ± 0.4
CN1CCC(O)(Cl)N1 → CN1CCC(Cl)=N1.O: 60.6 ± 0.6, +6.5 ± 0.6
C=C(C)OCCO → C=COC(=C)C.O: 80.0 ± 0.3, +12.6 ± 0.3
C[C@@H](O)C[C@@H](N)BCN → C=CCC(N)BCN.O: 68.8 ± 0.6, +15.8 ± 0.6
C=CCC(O)(O)CSC → C=C/C=C(/O)CSC.O: 69.1 ± 0.6, +17.6 ± 0.6
C[C@@H](Cl)S[C@H](N)[C@H](O)Cl → CC(Cl)S/C(N)=C/Cl.O: 77.6 ± 0.6, +11.4 ± 0.6